Loss of hydrogen, calculated (gas phase, electronic energies; products apart; closed-shell steps only; ±2 kJ/mol)

(reaction energy; kJ/mol)
NC1=C(Br)COC1 → N=C1COC=C1Br.[H][H]: 114
CBOC(C)F → CB1CC(F)O1.[H][H]: 120
CCC(C)(CS)CS → CC1(CS)CCSC1.[H][H]: 72
CNC/C(O)=C(/C)O → C=C(O)C(=O)CNC.[H][H]: 100
CC(C)(C#N)CO → CC(C)(C#N)C=O.[H][H]: 117
CC(CO)C(O)(F)F → CC(C=O)C(O)(F)F.[H][H]: 112